Easiest reactions found, calculated (gas phase, electronic energies; products apart; ±0.4 kcal/mol)

From BOC1(C)CN1
- CC1=[NH+]C[BH2-]O1: Ea = 33.0 kcal/mol; ΔE = -23.9 kcal/mol
- BNCC(C)=O: Ea = 35.5 kcal/mol; ΔE = -25.0 kcal/mol
- BO.CC1=NC1: Ea = 58.5 kcal/mol; ΔE = 19.4 kcal/mol
- BO.C=C1CN1: Ea = 68.0 kcal/mol; ΔE = 27.6 kcal/mol
- BOC(=C)CN: Ea = 69.9 kcal/mol; ΔE = -8.2 kcal/mol